[4+2] cycloaddition: 6 computed examples (gas phase, no zero-point energy; relative to separate molecules; machine-learned potential)

barrier, reaction energy in kcal/mol
C=C(O)C(C)N.N=CC(=N)C=S | C[C@H](N)[C@]1(O)CNC=C(C=S)N1 | 26.7 ± 0.9 | -46.8 ± 0.8
C/C(F)=C/CF.CC1=CC=CC1 | C[C@@]1(F)[C@H](CF)[C@@H]2C=C[C@@]1(C)C2 | 21.1 ± 0.8 | -28.4 ± 0.8
C1=CSON=C1.C=C=C=COC | CO[C@H]1C#CCN2OSC=C[C@@H]12 | 30.2 ± 2.2 | 15.4 ± 0.8
C=NC1=C(Br)C1.N#CN1NC(=O)S1 | N#CN1N[C@]2(OCN=C3C[C@]32Br)S1 | 30.5 ± 0.9 | -11.9 ± 0.9
C#C/N=C\SC.OCC1C=CC1 | CS[C@H]1N=C=C[C@H]2C[C@@H](CO)[C@H]21 | 25.9 ± 0.8 | -29.5 ± 0.8
C1=CSON=C1.C=C=C=COC | CO[C@H]1C#CCN2OSC=C[C@H]12 | 26.9 ± 0.8 | 1.0 ± 0.8